Calculated reaction energies (gas phase, no zero-point energy; ±0.03 eV)

From CCC1(O)CC=C1ON

| product | reaction energy (eV) | kind |
|---|---|---|
| C=C/C(ON)=C(/O)CC | -0.41 | ring opening |
| CC[C@]12CC[C@@]1(ON)O2 | 0.39 |  |
| C/C=C(/ON)C(=O)CC | -0.75 |  |